Computed reactant, transition state and product (gas phase, electronic energies; from a machine-learned potential, ±3 kJ/mol)

CCSC#CC(N)Br → CC[S+]=C=C=CN.[Br-] (dissociation)

Reactant (Å):
C 2.497 0.516 0.367
C 2.084 -0.684 1.196
S 0.643 -0.361 2.262
C -0.500 -0.026 1.076
C -1.302 0.222 0.203
C -2.239 0.510 -0.860
N -3.232 -0.471 -1.004
Br -1.084 0.761 -2.533
H 1.695 0.810 -0.309
H 3.373 0.268 -0.233
H 2.740 1.363 1.005
H 2.862 -0.976 1.901
H 1.847 -1.543 0.572
H -2.678 1.498 -0.775
H -2.846 -1.401 -1.074
H -3.849 -0.288 -1.782

Transition state (Å), 73 kJ/mol above it:
C 2.269 1.019 0.679
C 2.306 -0.420 1.143
S 0.845 -0.936 2.116
C -0.355 -0.543 1.041
C -1.218 -0.245 0.232
C -2.070 0.114 -0.809
N -3.303 -0.295 -0.903
Br -1.672 -0.508 -3.589
H 1.420 1.191 0.019
H 3.177 1.238 0.119
H 2.202 1.705 1.521
H 3.131 -0.607 1.831
H 2.388 -1.115 0.310
H -1.720 0.783 -1.587
H -3.659 -1.015 -0.295
H -3.728 -0.165 -1.817

Product (Å), at 34 kJ/mol:
C 2.365 1.260 1.084
C 2.360 -0.206 1.464
S 0.769 -0.761 2.164
C -0.216 -0.600 0.835
C -0.984 -0.507 -0.105
C -1.825 -0.396 -1.219
N -3.081 -0.656 -1.222
Br -3.615 -0.020 -4.043
H 1.620 1.463 0.316
H 3.344 1.533 0.689
H 2.151 1.887 1.945
H 3.067 -0.421 2.265
H 2.593 -0.854 0.622
H -1.435 -0.069 -2.182
H -3.544 -0.964 -0.378
H -3.553 -0.492 -2.225

Changing bonds at start, saddle and product (Å; atoms numbered as listed): C6-Br8 2.05, 2.88, 3.37